Easiest reactions found, calculated (gas phase, electronic energies; relative to separate molecules; products apart, ions in contact; from a machine-learned potential)

Start: C[C@](N)(F)[C@@H](N)BNO

| product | barrier (kJ/mol) | reaction energy (kJ/mol) |
|---|---|---|
| C=C(N)C(N)BNO.F | 151 ± 3 | 75 ± 3 |
| C/C(N)=C(\N)BNO.F | 266 ± 3 | 57 ± 3 |
| C[C@](N)(F)[C@@H](N)B=N.O | 326 ± 3 | -74 ± 3 |
| CC(F)(CN)NBNO | 328 ± 3 | -80 ± 3 |
| CC(=N)F.NCBNO | 441 ± 3 | 88 ± 3 |

* * *

Start: CC1C2=C1N2N.CNNS

| product | barrier (kJ/mol) | reaction energy (kJ/mol) |
|---|---|---|
| CNN[S-].C[C@H]1C2=[N+](N)[C@@H]21 | 3 ± 3 | -84 ± 9 |

* * *

Start: COC1=CC(C)CCO1

| product | barrier (kJ/mol) | reaction energy (kJ/mol) |
|---|---|---|
| C/C=C/C(=O)OC.C=C | 186 ± 2 | 42 ± 2 |
| C=CC(C)CC(=O)OC | 267 ± 2 | -55 ± 2 |
| C[C@H]1CCOC(=O)[C@@H]1C | 298 ± 8 | -124 ± 2 |
| CO/C=C/C(C)CC=O | 394 ± 8 | 40 ± 2 |

* * *

Start: N=CCC1C=CC1

| product | barrier (kJ/mol) | reaction energy (kJ/mol) |
|---|---|---|
| C=C/C=C/CC=N | 143 ± 2 | -49 ± 2 |
| C=C/C=C\CC=N | 167 ± 3 | -44 ± 2 |
| C1=C[C@@H]2CCN[C@H]12 | 175 ± 2 | -32 ± 2 |
| N[C@H]1C[C@H]2C=C[C@@H]12 | 193 ± 2 | 38 ± 2 |
| C=CNC1C=CC1 | 217 ± 2 | 27 ± 2 |
| N/C=C/C1C=CC1 | 286 ± 2 | 6 ± 2 |
| C1=CCC1.C=C=N | 297 ± 2 | 125 ± 2 |

* * *

Start: C=C(S)NN.C=NC(=S)N=S

| product | barrier (kJ/mol) | reaction energy (kJ/mol) |
|---|---|---|
| C=NC(=S)NSSC(=C)NN | 19 ± 3 | -242 ± 3 |

* * *

Start: C=C1NCC([SiH3])=C1C=S

| product | barrier (kJ/mol) | reaction energy (kJ/mol) |
|---|---|---|
| C=C1NCC2[SiH2]SC=C12 | 136 ± 3 | -133 ± 3 |
| CC1=NCC([SiH3])=C1C=S | 268 ± 3 | -41 ± 3 |
| Cc1[nH]cc([SiH3])c1C=S | 281 ± 3 | -116 ± 3 |
| C=C([SiH3])C1=CSCC1=N | 312 ± 9 | -32 ± 3 |